Calculated reactions, lowest barriers found (gas phase, no zero-point energy; reactants and products apart; closed-shell steps only)

# C/C(=C/N)N1CC1=O
  C=C(O)/N=C(/C)C=N   barrier 14.0 ± 0.6 kcal/mol, ΔE = -13.7 ± 0.6 kcal/mol
  CC1=C[NH2+]C(=O)C[N-]1   barrier 22.7 ± 0.6 kcal/mol, ΔE = +12.0 ± 0.6 kcal/mol
  C[C@]1(C=N)N2C[C@@]21O   barrier 35.9 ± 0.6 kcal/mol, ΔE = +17.0 ± 0.6 kcal/mol
  C=N/C(C)=C\N.[C-]#[O+]   barrier 43.8 ± 2.1 kcal/mol, ΔE = -10.2 ± 0.6 kcal/mol

# COC([SiH3])=S
  CSC(=O)[SiH3]   barrier 47.2 ± 0.4 kcal/mol, ΔE = -10.9 ± 0.3 kcal/mol
  COC(=[SiH2])S   barrier 54.9 ± 0.4 kcal/mol, ΔE = +33.1 ± 0.4 kcal/mol
  COC1[SiH2]S1   barrier 59.5 ± 0.4 kcal/mol, ΔE = -3.1 ± 0.4 kcal/mol
  C.O=C1[SiH2]S1   barrier 70.2 ± 2.1 kcal/mol, ΔE = -6.4 ± 0.3 kcal/mol
  CO.[SiH2]=C=S   barrier 76.1 ± 0.4 kcal/mol, ΔE = +47.8 ± 0.3 kcal/mol

# O=C1CPCN1.PC1=CCO1
  PC1(OC2=NCPC2)CCO1   barrier 29.8 ± 0.8 kcal/mol, ΔE = -10.5 ± 0.8 kcal/mol

# CCO/C=C\S.N/C=C(/F)PF
  CCO/C=C\S.N=CC(F)PF   barrier 20.0 ± 0.8 kcal/mol, ΔE = +1.6 ± 0.8 kcal/mol
  CCO[C@H](C=S)[C@@](F)(CN)PF   barrier 25.2 ± 0.9 kcal/mol, ΔE = -19.9 ± 0.8 kcal/mol
  CCOC[C@H](S)[C@@](F)(C=N)PF   barrier 38.6 ± 0.8 kcal/mol, ΔE = -21.7 ± 0.8 kcal/mol

# C=CN(C)OCC(=C)O
  C/C=N\C.C=C(O)C=O   barrier 36.8 ± 0.8 kcal/mol, ΔE = -33.0 ± 0.6 kcal/mol
  CN1CCCC(=O)CO1   barrier 47.5 ± 0.6 kcal/mol, ΔE = -30.2 ± 0.6 kcal/mol
  C=CN(C)OCC(C)=O   barrier 59.8 ± 0.7 kcal/mol, ΔE = -9.6 ± 0.6 kcal/mol

# ClCC#CCC1(Br)CC1
  C=C=C=CC1(Br)CC1.Cl   barrier 59.1 ± 0.6 kcal/mol, ΔE = +24.1 ± 0.6 kcal/mol
  Br.ClCC#CC=C1CC1   barrier 63.8 ± 0.6 kcal/mol, ΔE = +28.2 ± 0.7 kcal/mol
  Br.ClCC#CCC1=CC1   barrier 70.5 ± 0.6 kcal/mol, ΔE = +45.4 ± 0.6 kcal/mol
  C=CC(Br)CC#CCCl   barrier 70.9 ± 0.6 kcal/mol, ΔE = -6.1 ± 0.6 kcal/mol
  BrC1=CC1.C=C=CCCl   barrier 76.0 ± 0.6 kcal/mol, ΔE = +52.6 ± 0.6 kcal/mol